Easiest reactions found, calculated (gas phase, electronic energies; relative to separate molecules; products apart, ions in contact; closed-shell steps only; from a machine-learned potential)

{"reactant": "N=CC1CO1.NN", "reactions_kcal_mol": [{"product": "NN[C@H](N)[C@H]1CO1", "reaction_energy": -20.2, "barrier": 35.3, "error": 0.5, "type": "addition"}, {"product": "N=CC(CO)NN", "reaction_energy": -31.6, "barrier": 49.2, "error": 0.5}, {"product": "N=CC(O)CNN", "reaction_energy": -34.7, "barrier": 50.2, "error": 0.5}]}


{"reactant": "CS(=O)C=N.O=[O+][O-]", "reactions_kcal_mol": [{"product": "C#N.CS(=O)OOO", "reaction_energy": -46.1, "barrier": 14.1, "error": 1.1}, {"product": "C#N.C[S+]=O.[O-]OO", "reaction_energy": -19.1, "barrier": 20.8, "error": 2.2, "type": "loss of hydrogen cyanide"}, {"product": "N=CS(=O)COOO", "reaction_energy": -38.6, "barrier": 34.2, "error": 2.1, "type": "addition"}]}


{"reactant": "C=CC1(/C(=C\\C)CO)CC1", "reactions_kcal_mol": [{"product": "C=C/C(CC)=C(\\C=C)CO", "reaction_energy": -9.3, "barrier": 61.0, "error": 0.4}, {"product": "C=CC1(/C=C\\C)CC1.C=O", "reaction_energy": 20.7, "barrier": 87.6, "error": 0.4, "type": "loss of formaldehyde"}]}


{"reactant": "N=CO.c1ccncc1", "reactions_kcal_mol": [{"product": "NC=O.c1ccncc1", "reaction_energy": -10.8, "barrier": 21.4, "error": 0.6, "type": "hydrogen shift, carried by another molecule"}, {"product": "O=CNC1C=CC=CN1", "reaction_energy": -4.0, "barrier": 25.7, "error": 0.6, "type": "addition"}, {"product": "OC1NC2C=CN1C=C2", "reaction_energy": 35.3, "barrier": 52.0, "error": 0.7, "type": "[4+2] cycloaddition"}, {"product": "O=CNC1CC=CC=N1", "reaction_energy": -1.1, "barrier": 55.7, "error": 0.6, "type": "addition"}, {"product": "O=CNC1C=NC=CC1", "reaction_energy": 3.8, "barrier": 57.5, "error": 0.7, "type": "addition"}, {"product": "O=CNC1C=CC=NC1", "reaction_energy": 4.2, "barrier": 58.2, "error": 0.6, "type": "addition"}, {"product": "N=COC1CC=CC=N1", "reaction_energy": 17.2, "barrier": 67.6, "error": 0.6, "type": "addition"}]}